Partners for C=C(C)CS(=O)(=O)Cl: lowest computed barriers found (gas phase, no zero-point energy; reactants and products apart; ±0.7 kcal/mol)

| partner | products | barrier (kcal/mol) | reaction energy (kcal/mol) |
|---|---|---|---|
| water | C=C(C)CS(=O)(O)(O)Cl | 51 | +43 |
| hydrogen bromide | CC(C)(Br)CS(=O)(=O)Cl | 36 | -19 |
| hydroxylamine | C=C(C)CS(=O)(=O)NO.Cl | 36 | -4 |
| hydrogen chloride | CC(C)(Cl)CS(=O)(=O)Cl | 36 | -17 |
| hydrogen cyanide | C=C(CC=N)CS(=O)(=O)Cl | 35 | -8 |
| methyl azide | CN1CC(C)(CS(=O)(=O)Cl)N=N1 | 19 | -28 |
| formic acid | CC(COC=O)CS(=O)(=O)Cl | 40 | -13 |
| dimethylamine | CC(CN(C)C)CS(=O)(=O)Cl | 40 | -21 |
| isoprene | C=CC(=C)CC(C)(C)CS(=O)(=O)Cl | 39 | -20 |
| hydrogen fluoride | C=C(C)CS(=O)(O)(F)Cl | 39 | +29 |